Loss of hydrogen chloride, calculated (electronic energies, gas phase; products apart; closed-shell steps only; machine-learned potential, ±0.6 kcal/mol)

barrier, reaction energy in kcal/mol
CCC(F)(Cl)C(O)=C(C)C → C=C(C)/C(O)=C(/F)CC.Cl: 43.8, 16.9
CCC(C)(Cl)C(C)(C)C → C=C(CC)C(C)(C)C.Cl: 45.0, 19.5
C=C(NSC)C(Cl)CC → C=C(/C=C/C)NSC.Cl: 50.5, 17.1
CC[C@@](C)(Cl)S[C@H](F)CCO → C/C=C(/C)SC(F)CCO.Cl: 40.6, 17.8
CS/C(=C/NC#CBr)NCl → CSC(=N)/C=N/C#CBr.Cl: 10.5, -18.5
OC(=C=CP)CCl → Cl.O=C1C/C1=C\P: 45.5, 23.7
CNC(C)C/C(C)=N/CCl → C=NC(=C)CC(C)NC.Cl: 44.7, 20.9
CCC(O)=C=C(Cl)SN → C/C=C(/O)C#CSN.Cl: 39.6, 16.2
C[C@@H]1[C@@H](C)C1(N)Cl → C[C@H]1C(=N)[C@@H]1C.Cl: 36.5, 28.3
CCC1=C(CCl)CCC1 → C=C1CCC/C1=C/C.Cl: 44.8, 19.2
C[C@@H]1ONC[C@H]1C(C)(C)Cl → CC(C)=C1CNOC1C.Cl: 52.2, 20.8
C[C@@H](O)[C@](N)(Cl)C=O → CC(O)C(=N)C=O.Cl: 24.0, 17.4